Isomers, calculated energies in kJ/mol (gas phase, no zero-point energy; best shapes found; ±3 kJ/mol)

| isomer | energy |
|---|---|
| OC=C=CC(O)CCCl | 0 |
| C#C[C@@H](O)[C@H](O)CCCl | 1 |
| C=C1O[C@H]1[C@H](O)CCCl | 16 |

| isomer | energy |
|---|---|
| FCC1(Br)CCSC1 | 0 |
| C=CC(Br)(CF)CS | 82 |
| C=C[C@@H](CS)[C@@H](F)Br | 83 |